Calculated barriers (electronic energies, gas phase; from a machine-learned potential, ±0.6 kcal/mol)

reactant: CN(C)[C:1]1(C)[BH:2][CH2:3][O:4]1
product: C[N+](C)=[C:1](C)[BH2-:2][CH:3]=[O:4]
bonds: broken C1–O4, C3–H5; formed B2–H5
barrier: 11 kcal/mol

reactant: CN(C)[C:1]1([CH3:2])OC[BH:3]1
product: C[N+](C)=[C:1]1OC[BH2-:3][CH2:2]1
bonds: broken C1–B3, C2–H4; formed C2–B3, B3–H4
barrier: 21 kcal/mol